Loss of ketene, calculated (electronic energies, gas phase; reactants and products apart; closed-shell steps only; machine-learned potential)

barrier, reaction energy in kJ/mol
C#COC(C)N.CCC#CO>>C=C=O.CC=N.CCC=C=O  3 ± 3  -181 ± 3
C=C(O)NC(=O)OCC(C)C>>C=C=O.CC(C)COC(=N)O  144 ± 3  149 ± 3
C#COC(=C)P(C)CNN>>C#CP(C)CNN.C=C=O  168 ± 3  -32 ± 3
CC(=O)OS>>C=C=O.OS  292 ± 2  153 ± 1